Substitution at oxygen: 10 computed examples (electronic energies, gas phase; reactants and products apart; closed-shell steps only; from a machine-learned potential, ±2 kJ/mol)

(barrier, reaction energy; kJ/mol)
- C=[O+][O-].O=C(O)CBr → C=O.O=C(O)C[Br+][O-]: 71, -39
- C=[N+](C)[O-].CP(C)CBr → C=NC.CP(C)(=O)CBr: 156, -270
- C#[N+][O-].CS(=O)CBr → C#N.CS(=O)(=O)CBr: 185, -259
- CS.O=[N+]([O-])CBr → C[SH]=O.O=NCBr: 198, 62
- C#[N+][O-].SCBr → C#N.O=[SH]CBr: 205, -114
- C#[N+][O-].CSCBr → C#N.CS(=O)CBr: 208, -144
- C=[N+](C)[O-].NCCBr → C=NC.[O-][NH2+]CCBr: 225, 91
- C#[N+][O-].COCBr → C#N.C[O+]([O-])CBr: 263, 213
- C=CCCBr.O=[N+]([O-])O → C=CCC[Br+][O-].O=NO: 292, 233
- C=[N+](C)[O-].COCBr → C=NC.C[O+]([O-])CBr: 308, 293